[1,4] hydrogen shift, calculated (gas phase, electronic energies; closed-shell steps only; from a machine-learned potential)

(barrier; kcal/mol)
C/C(N=O)=N/CCS>>C/C(N=O)=[NH+]/CC[S-]  27.2 ± 2.1
CC(=O)/C=C(\[O-])CNC(C)=O>>CC(=O)CC(=O)C/N=C(/C)[O-]  31.6 ± 0.8
COC/C=C(\N)NO>>COCC/C(N)=[NH+]\[O-]  31.8 ± 0.6
N=CC(=S)C(=O)CS>>N=CC(=S)C(=[OH+])C[S-]  32.4 ± 2.1
[BH3-][O+]=C=CCc1ccc(F)cc1>>BO[C]CCc1ccc(F)cc1  36.2 ± 0.9
C=C=CN(CC)COP>>C=C[CH-]/[N+](=C\C)COP  39.5 ± 0.6
N=C=C(O)C1=NS1>>[NH2+]=C=C([O-])C1=NS1  48.0 ± 0.5
O=C=NC#CNC(O)Br>>O=C=N/C=[C-]/[NH+]=C(\O)Br  57.6 ± 0.7
CS/C=C(C)/C=C\F>>CS[C]/C(C)=C\CF  62.1 ± 0.6
CCC1=C(C)NCN1O>>CCC1=[N+]([O-])CNC1C  65.7 ± 0.6
CC1(Br)C(C=N)=C(N)N1N>>C[C@]1(Br)[C@H](C=N)C(N)=[N+]1[NH-]  70.4 ± 0.7
C=C1OCCC1C(C)(C)N>>CC1=[O+][CH-]CC1C(C)(C)N  82.0 ± 0.7